Easiest calculated reactions found for N#CCc1ccccn1, by partner (gas phase, no zero-point energy; relative to separate molecules; ±0.8 kcal/mol)

barrier and reaction energy in kcal/mol
ozone → N#CCC1=N[C@@H]2OOO[C@@H]2C=C1   14   -24
methylborane → CBC1C=CCN=C1CC#N   32   -4
methyl vinyl ether → CO[C@@H]1C[C@@H]2C=C[C@H]1C(CC#N)=N2   30   -4
aniline → N=C1C=CC=CC1C(=N)Cc1ccccn1   38   20
vinyl alcohol → N#CCC1=CC(CC=O)CC=N1   44   0
formonitrile oxide → c1ccc(Cc2ncno2)nc1   15   -53